Computed reactions and their energies (gas phase, electronic energies; products apart)

Reactions of CS/C(=C\[SiH3])OCO
  C=O.CSC(=O)C[SiH3]   ΔE -18 ± 2 kJ/mol  (loss of formaldehyde)
  C=O.CS/C(O)=C\[SiH3]   ΔE 64 ± 2 kJ/mol  (loss of formaldehyde)
  CSC(=O)C([SiH3])CO   ΔE -103 ± 2 kJ/mol  ([1,3] shift of a group)
  CC([SiH3])C(=S)OCO   ΔE -71 ± 2 kJ/mol  ([1,3] shift of a group)
  CSC#C[SiH3].OCO   ΔE 96 ± 2 kJ/mol

* * *

Reactions of CCC1C(F)=C(C)N1C
  CC/C=C(F)/C(C)=N/C   ΔE -70 ± 3 kJ/mol  (ring opening)
  CC/C=C(F)/C(C)=N\C   ΔE -65 ± 3 kJ/mol  (ring opening)
  CC/C=C(F)\C(C)=N/C   ΔE -63 ± 3 kJ/mol  (ring opening)
  [CH2-]C1=C(F)C(CC)[NH+]1C   ΔE 207 ± 3 kJ/mol  ([1,3] hydrogen shift)

* * *

Reactions of C=C(F)/C=C/N(C)N
  CN(N)C1C=C(F)C1   ΔE 64 ± 2 kJ/mol  (ring closure (ring of 4))
  C#C/C=C/N(C)N.F   ΔE 118 ± 2 kJ/mol  (loss of hydrogen fluoride)

* * *

Reactions of BCC(=O)/C(C)=C\OC
  B/C=C(O)/C(C)=C\OC   ΔE -15 ± 3 kJ/mol  ([1,3] hydrogen shift)

* * *

Reactions of CPC(Br)(C=N)OCF
  Br.C/P=C(\C=N)OCF   ΔE 69 ± 3 kJ/mol  (loss of hydrogen bromide)
  C=P.N/C=C(\Br)OCF   ΔE 132 ± 3 kJ/mol
  C/P=C(\Br)C=N.OCF   ΔE 45 ± 3 kJ/mol
  C[PH](OCF)=C(Br)C=N   ΔE -24 ± 3 kJ/mol  ([1,2] shift of a group)

* * *

Reactions of CC1(S)CC=CO1
  CC(=S)CCC=O   ΔE -7 ± 2 kJ/mol
  CC(=S)C/C=C\O   ΔE 21 ± 2 kJ/mol
  Cc1ccco1.S   ΔE 10 ± 2 kJ/mol  (loss of hydrogen sulfide)
  C=C(S)C/C=C\O   ΔE 49 ± 2 kJ/mol
  C=C1CC=CO1.S   ΔE 87 ± 2 kJ/mol  (loss of hydrogen sulfide)
  C/C=C\OC(C)=S   ΔE 17 ± 2 kJ/mol
  C=C(S)CCC=O   ΔE 16 ± 2 kJ/mol

* * *

Reactions of CCC1=CC(O)O1
  CCC(=O)/C=C/O   ΔE -102 ± 1 kJ/mol  (ring opening)
  C#CCC.O=CO   ΔE 13 ± 1 kJ/mol  (retro-[2+2] cycloaddition)

* * *

Reactions of CC[C@@H](N)O[C@H](O)C(=O)F
  CC[C@H]1NC(=O)[C@@H](O)O1.F   ΔE -5 ± 3 kJ/mol  (loss of hydrogen fluoride)
  CC[C@H]1N[C@](O)(F)[C@@H](O)O1   ΔE -5 ± 3 kJ/mol
  CCC(N)O.O=CC(=O)F   ΔE 82 ± 3 kJ/mol